Calculated reactions (gas phase, no zero-point energy; closed-shell steps only; from a machine-learned potential)

# COC(=O)[SiH2][SiH2]CN
→ CO[SiH2][SiH2]CN.[C-]#[O+]: barrier 36.1 ± 0.6 kcal/mol  (loss of carbon monoxide)
→ COC(=O)[SiH2]C[SiH2]N: barrier 60.8 ± 0.6 kcal/mol

* * *

# C[C@@H]1C[C@H]1[C@@H](N)Cl
→ C[C@@H]1C[C@H]1C=N.Cl: barrier 26.2 ± 0.5 kcal/mol  (loss of hydrogen chloride)
→ CC1C=CNC1.Cl: barrier 72.2 ± 0.5 kcal/mol  (loss of hydrogen chloride)
→ C=CCCC(N)Cl: barrier 82.2 ± 2.1 kcal/mol
→ CC(C)/C=C(\N)Cl: barrier 82.3 ± 2.1 kcal/mol
→ CC(C)C(Cl)C=N: barrier 90.9 ± 0.6 kcal/mol

* * *

# C/C=C(/F)N(OC)C(C)C
→ C=O.CC/C(F)=N\C(C)C: barrier 42.4 ± 0.7 kcal/mol  (loss of formaldehyde)
→ C=CC.CC/C(F)=N\OC: barrier 54.2 ± 0.8 kcal/mol  (loss of propene)

* * *

# OC1(F)CCC1=S
→ O=C(F)C1(S)CC1: barrier 29.8 ± 0.5 kcal/mol
→ F.O=C1CCC1=S: barrier 45.1 ± 0.5 kcal/mol  (loss of hydrogen fluoride)
→ C=C(S)CC(=O)F: barrier 50.5 ± 0.5 kcal/mol
→ F.OC1=CCC1=S: barrier 59.4 ± 0.5 kcal/mol  (loss of hydrogen fluoride)
→ CCC(=S)C(=O)F: barrier 75.8 ± 0.5 kcal/mol

* * *

# C#CCC(CO)CCc1ccccc1
→ C#CCC(=C)CCc1ccccc1.O: barrier 74.5 ± 0.6 kcal/mol  (loss of water)

* * *

# C/C=C(\O)C(N)N
→ C/C=C(\O)C=N.N: barrier 52.0 ± 0.5 kcal/mol  (loss of ammonia)
→ C=CC(=O)C(N)N.[H][H]: barrier 69.7 ± 0.5 kcal/mol  (loss of hydrogen)
→ CC#CC(N)N.O: barrier 111.0 ± 0.5 kcal/mol  (loss of water)